[R]C1=CC1 with aniline ([4+2] cycloaddition): calculated barriers for 5 substituents R (electronic energies, gas phase; relative to separate molecules; lowest routes found; ±4 kJ/mol)

R = phenyl: C1=C(c2ccccc2)C1.Nc1ccccc1 → N[C@]12C=C[C@H](C=C1)[C@@H]1C[C@@]12c1ccccc1

| R | barrier (kJ/mol) | reaction energy (kJ/mol) |
|---|---|---|
| bromo | 79 | -84 |
| phenyl | 79 | -56 |
| acetyl | 61 | -85 |
| vinyl | 95 | -51 |
| isopropenyl | 95 | -48 |